Computed reactions, easiest found (gas phase, electronic energies; relative to separate molecules; ±0.7 kcal/mol)

Reactant: FB(F)F.O=C=NCCF
Product: O=C(F)N(CCF)B(F)F
Barrier: 14.6 kcal/mol
Reaction energy: -2.9 kcal/mol

Reactant: FB(F)F.O=C=NCCF
Product: FCC/N=C(\F)OB(F)F
Barrier: 29.5 kcal/mol
Reaction energy: +13.1 kcal/mol

Reactant: FB(F)F.O=C=NCCF
Product: FCC/N=C(/F)OB(F)F
Barrier: 32.2 kcal/mol
Reaction energy: +12.6 kcal/mol

Reactant: FB(F)F.O=C=NCCF
Product: O=C/[N+](=C\CF)[B-](F)(F)F
Barrier: 77.5 kcal/mol
Reaction energy: +1.8 kcal/mol